Isomers, calculated energies in kJ/mol (gas phase, electronic energies; best shapes found; from a machine-learned potential, ±2 kJ/mol)

isomer,energy
CC(O)/C(=N/CS)C(=O)O,0
C[C@H](O)C1=[N+]([S-])CO[C@H]1O,86
CC(O)C1=C(O)OCN1S,128

---

isomer,energy
CC(C)CBC#N,0
CC1CBC(=N)C1,53
CC1CBN[C]C1,97
[NH2+]=C1CC2C[BH-]1C2,103
C=CCBC(=C)N,106
C=C(C)CBC=N,120
BC(=N)CC(=C)C,153
B=CC(C)CC=N,220